Easiest reactions found, calculated (electronic energies, gas phase; products apart, ions in contact; closed-shell steps only; from a machine-learned potential, ±0.02 eV)

reactant: O=C1NC1CO
product: N=CCO.[C-]#[O+]
reaction energy: -0.74 eV
barrier: 1.45 eV

reactant: O=C1NC1CO
product: C=O.NC=C=O
reaction energy: +0.60 eV
barrier: 1.78 eV

reactant: O=C1NC1CO
product: O=C=NCCO
reaction energy: -1.50 eV
barrier: 2.08 eV

reactant: O=C1NC1CO
product: C=CNC(=O)O
reaction energy: -2.10 eV
barrier: 2.45 eV

reactant: O=C1NC1CO
product: N=CC(=O)CO
reaction energy: -0.86 eV
barrier: 2.76 eV

reactant: O=C1NC1CO
product: OCC1N=C1O
reaction energy: +0.35 eV
barrier: 3.11 eV

reactant: CC#CC(C)SCN
product: CC=C=CC.NC=S
reaction energy: +0.30 eV
barrier: 1.79 eV

reactant: CC#CC(C)SCN
product: C=N.CC#CC(C)S
reaction energy: +1.04 eV
barrier: 2.22 eV

reactant: CC#CC(C)SCN
product: CC=C=C(C)SCN
reaction energy: -0.01 eV
barrier: 2.46 eV

reactant: CO[SiH]1C(=O)C=C1C
product: CO[SiH]1C=C1C.[C-]#[O+]
reaction energy: +0.88 eV
barrier: 1.89 eV

reactant: CO[SiH]1C(=O)C=C1C
product: C#CC.CO[SiH]=C=O
reaction energy: +2.60 eV
barrier: 2.78 eV

reactant: CO[SiH]1C(=O)C=C1C
product: C=O.CC1=[SiH]C(=O)C1
reaction energy: +3.16 eV
barrier: 3.30 eV

reactant: CO[SiH]1C(=O)C=C1C
product: CO[SiH]1C(C)=C=C1O
reaction energy: +2.43 eV
barrier: 3.30 eV

reactant: CO[SiH]1C(=O)C=C1C
product: CO[Si]1=C(O)C=C1C
reaction energy: +1.87 eV
barrier: 3.65 eV

reactant: C[C@](N)(SS)[C@H](S)CS
product: CC(=[NH2+])C(S)CS.[S-]S
reaction energy: +1.46 eV
barrier: 1.55 eV

reactant: C[C@](N)(SS)[C@H](S)CS
product: C[C@@]([S-])([NH2+]S)[C@H](S)CS
reaction energy: +1.48 eV
barrier: 2.37 eV

reactant: C[C@](N)(SS)[C@H](S)CS
product: CC(N)(/C=C/S)SS.S
reaction energy: +0.92 eV
barrier: 3.08 eV

reactant: C[C@](N)(SS)[C@H](S)CS
product: C=C(N)C(S)CS.SS
reaction energy: +0.97 eV
barrier: 3.17 eV

reactant: C[C@](N)(SS)[C@H](S)CS
product: C=C(S)C(C)(N)SS.S
reaction energy: +0.78 eV
barrier: 3.19 eV

reactant: C[C@](N)(SS)[C@H](S)CS
product: CC(N)SS.S=CCS
reaction energy: +1.00 eV
barrier: 3.23 eV

reactant: C[C@](N)(SS)[C@H](S)CS
product: CC(N)(C=S)SS.CS
reaction energy: +0.85 eV
barrier: 3.42 eV

reactant: C=CC1CCC(Br)=C(C)C1=C
product: C=CC1CC=C(Br)C(C)=C1C
reaction energy: +0.09 eV
barrier: 3.00 eV

reactant: NC(=O)/N=C\F
product: F.[C-]#[N+]C(N)=O
reaction energy: +0.93 eV
barrier: 2.13 eV